Calculated reactions (electronic energies, gas phase; closed-shell steps only; ±0.7 kcal/mol)

C[N+](C)=[CH:1]CO[C:2](F)(F)[F:3]>>CN(C)[CH:1](C[O+]=[C:2](F)F)[F:3]
broken C2-F3; formed C1-F3
barrier 47.0 kcal/mol

C[N+:3](C)=[CH:1][CH2:2][O:4]C(F)(F)F>>C[N+:3]1(C)[CH:1]([O:4]C(F)(F)F)[CH2:2]1
broken C2-O4; formed C1-O4, C2-N3
barrier 76.3 kcal/mol

C=[CH:1][B:2](CCS)/N=C/N=[CH2:3]>>C=[CH:1][CH2:3]/N=C\N=[B:2]/CCS
broken C1-B2; formed C1-C3
barrier 29.2 kcal/mol

C=CB([CH2:1]CS)/[N:2]=C/N=[CH2:3]>>C=CB1[CH:1](CS)[CH2:3]N=C[NH:2]1
broken C1-H4; formed C1-C3, N2-H4
barrier 75.9 kcal/mol

CCC(=N)[C:1]1([CH2:2][Cl:3])C[CH2:4]1>>CCC(=N)[C:1]1([Cl:3])C[CH2:4][CH2:2]1
broken C1-C4, C2-Cl3; formed C1-Cl3, C2-C4
barrier 60.8 kcal/mol

C[CH2:1][C:2](=N)[C:3]1(CCl)CC1>>C[CH:1]=[C:2]=N.ClC[CH:3]1CC1
broken C1-H4, C2-C3; formed C3-H4
barrier 102.0 kcal/mol

C[CH2:1][C:2](C1(CCl)CC1)=[NH:3]>>C[CH3:1].ClCC1([C:2]#[N:3])CC1
broken C1-C2, N3-H4; formed C1-H4
barrier 102.1 kcal/mol

CC(=CC(N)=[CH2:1])[CH3:2]>>CC(/C=C(/N)[CH3:1])=[CH2:2]
broken C2-H3; formed C1-H3
barrier 36.8 kcal/mol

C[C:2](C)=CC(N)=[CH2:1]>>C[C:2]1(C)C=C(N)[CH2:1]1
formed C1-C2
barrier 44.6 kcal/mol

C=C(C=C(C)[CH3:2])[NH2:1]>>C=C([CH-]C(C)=[CH2:2])[NH3+:1]
broken C2-H3; formed N1-H3
barrier 54.4 kcal/mol

CC(C)=CC(=[CH2:1])[NH2:2]>>CC(C)=CC([CH3:1])=[NH:2]
broken N2-H3; formed C1-H3
barrier 61.3 kcal/mol

C=C(N)[CH:1]=[C:2](C)[CH3:3]>>C=C(N)[C@H:1]1[C@@H:2](C)[CH2:3]1
broken C3-H4; formed C1-C3, C2-H4
barrier 72.2 kcal/mol

CC(C)=CC(=[CH2:1])[NH2:2]>>CC(C)=CC(=[CH-:1])[NH3+:2]
broken C1-H3; formed N2-H3
barrier 73.8 kcal/mol

CCC1=C[O:1][C:2](=O)O[SiH2][CH2:3]1>>CC/C(C=[O:1])=[CH:3]/[SiH2]O[CH:2]=O
broken O1-C2, C3-H4; formed C2-H4
barrier 58.2 kcal/mol

CCC1=[CH:1][O:2][C:3](=O)[O:4][SiH2]C1>>CCC1=[CH:1][O:4][SiH2]C1.O=[C:3]=[O:2]
broken C1-O2, C3-O4; formed C1-O4
barrier 62.5 kcal/mol

CCC1=COC(=[O:1])O[SiH2:2]C1>>CCC1=COC([OH:1])=[O+][SiH-:2]C1
broken Si2-H3; formed O1-H3
barrier 66.8 kcal/mol

CCC1=C[O:1][C:2](=O)[O:3][SiH2:4]C1>>CCC1=C[O+:1]([CH:2]=O)[SiH:4]([O-:3])C1
broken C2-O3, Si4-H5; formed O1-Si4, C2-H5
barrier 67.6 kcal/mol

COC(=O)/[C:1](=C/[NH2:2])[SiH2]O>>COC(=O)[CH:1](C=[NH:2])[SiH2]O
broken N2-H3; formed C1-H3
barrier 60.1 kcal/mol